[1,3] hydrogen shift, calculated (gas phase, electronic energies; closed-shell steps only; from a machine-learned potential, ±0.6 kcal/mol)

(barrier, reaction energy; kcal/mol)
C=C=C(C)OC(O)=S → C=C=C(C)OC(=O)S: 29.4, -5.8
O=C(O)NC(O)NS → OC(O)=NC(O)NS: 56.8, 18.0
O/C(=C(\F)S)C(F)P → O[C@H](C(F)=S)[C@H](F)P: 59.0, -6.7
COC1(C)C(=O)N=C=C1N → COC1(C)C(=N)C=NC1=O: 23.9, -50.5
C=C[C@H](OC/C=C/[C@H]1CO1)[N+](=O)[O-] → C=C/C(OC/C=C/C1CO1)=[N+](/[O-])O: 65.5, 9.2
C#CCN(C)C(=O)C=C → C#CCN(C)C(O)=C=C: 67.7, 37.8